Easiest reactions found, calculated (gas phase, electronic energies; reactants and products apart)

Start: C=Cc1ccc(N)cc1.F
  CC(F)c1ccc(N)cc1   ΔE -13.1 ± 0.7 kcal/mol, barrier 42.8 ± 0.7 kcal/mol  (addition)
  C/C=C1/C=CC(N)=CC1F   ΔE 15.6 ± 0.7 kcal/mol, barrier 46.1 ± 0.8 kcal/mol  (addition)
  C=CC1=CCC(N)(F)C=C1   ΔE 15.6 ± 0.7 kcal/mol, barrier 50.2 ± 0.7 kcal/mol  (addition)
  Nc1ccc(CCF)cc1   ΔE -10.8 ± 0.7 kcal/mol, barrier 51.0 ± 0.7 kcal/mol  (addition)
  C=C[C@H]1C=C[C@](N)(F)C=C1   ΔE 22.2 ± 0.7 kcal/mol, barrier 55.7 ± 0.7 kcal/mol  (addition)
  C=CC1=CC=C(N)CC1F   ΔE 15.5 ± 0.7 kcal/mol, barrier 56.4 ± 0.7 kcal/mol  (addition)
  C=CC1=CC=C(N)C(F)C1   ΔE 15.1 ± 0.7 kcal/mol, barrier 63.1 ± 0.7 kcal/mol  (addition)

Start: C=CCC.F
  CCC(C)F   ΔE -17.6 ± 0.4 kcal/mol, barrier 42.0 ± 0.3 kcal/mol  (addition)
  CCCCF   ΔE -13.2 ± 0.4 kcal/mol, barrier 49.8 ± 0.3 kcal/mol  (addition)
  C=C(F)CC.[H][H]   ΔE 18.9 ± 0.4 kcal/mol, barrier 96.3 ± 0.4 kcal/mol
  C=CC(C)F.[H][H]   ΔE 21.2 ± 0.4 kcal/mol, barrier 97.5 ± 0.5 kcal/mol
  C=CF.CC   ΔE 10.8 ± 0.3 kcal/mol, barrier 98.2 ± 0.4 kcal/mol

Start: C=CF.F
  CC(F)F   ΔE -24.1 ± 0.3 kcal/mol, barrier 44.6 ± 0.3 kcal/mol  (addition)
  FCCF   ΔE -11.3 ± 0.3 kcal/mol, barrier 57.0 ± 0.3 kcal/mol  (addition)
  C=C(F)F.[H][H]   ΔE 19.4 ± 0.3 kcal/mol, barrier 102.0 ± 0.3 kcal/mol
  F/C=C\F.[H][H]   ΔE 28.9 ± 0.3 kcal/mol, barrier 107.7 ± 0.3 kcal/mol

Start: C=CC(C)(C)C.F
  CC(F)C(C)(C)C   ΔE -16.8 ± 0.5 kcal/mol, barrier 42.1 ± 0.5 kcal/mol  (addition)
  CC(C)(C)CCF   ΔE -12.0 ± 0.5 kcal/mol, barrier 49.6 ± 0.5 kcal/mol  (addition)
  C=CF.CC(C)C   ΔE 12.3 ± 0.5 kcal/mol, barrier 94.7 ± 0.6 kcal/mol
  C=C(F)C(C)(C)C.[H][H]   ΔE 19.4 ± 0.5 kcal/mol, barrier 97.2 ± 0.5 kcal/mol